CN(C)c1ccccn1 with 6 partners: lowest calculated barriers found (electronic energies, gas phase; relative to separate molecules; closed-shell steps only; ±0.03 eV)

- phosphaethene → CN(C)C1=N[C@@H]2C=C[C@H]1PC2 (barrier 0.57 eV, reaction energy -0.72 eV)
- formonitrile oxide → CN(C)C1=N[C@@H]2C=C[C@H]1C=[N+]2[O-] (barrier 1.55 eV, reaction energy -0.04 eV)
- hydrogen bromide → CN(C)C1=NCC=CC1Br (barrier 1.62 eV, reaction energy 0.47 eV)
- silane → CN(C)C1=NCC=CC1[SiH3] (barrier 1.76 eV, reaction energy 0.01 eV)
- furan → CN(C)[C@@]12C=C[C@@H](C=N1)[C@@H]1C=CO[C@@H]12 (barrier 1.80 eV, reaction energy 0.71 eV)
- hydroxylamine → CN(C)C1=CC=CC(ON)N1 (barrier 1.82 eV, reaction energy 0.48 eV)